Calculated reactions, lowest barriers found (gas phase, electronic energies; reactants and products apart; closed-shell steps only; from a machine-learned potential)

Start: C1=NOPC1.CN1CPC1
1. CN1CP(C2CPON2)C1; Ea = 46.3 ± 0.7 kcal/mol   ΔE -14.0 ± 0.7 kcal/mol  (addition)


Start: C#CC#N.SC1=NCNC1
1. C#CC(=N)N1CNCC1=S; Ea = 18.4 ± 0.7 kcal/mol   ΔE -17.7 ± 0.7 kcal/mol  (addition)
2. N#C/C=C/C1(S)CNC=N1; Ea = 37.0 ± 0.7 kcal/mol   ΔE -46.0 ± 0.7 kcal/mol  (addition)
3. C#CC(=N)N1CNC=C1S; Ea = 47.4 ± 0.7 kcal/mol   ΔE -1.4 ± 0.7 kcal/mol  (addition)


Start: CC#CC(N)F.CC1NC1=S
1. C=C=C([C@@H](N)F)[C@@]1(S)N[C@@H]1C; Ea = 25.8 ± 0.8 kcal/mol   ΔE -22.2 ± 0.8 kcal/mol  (addition)
2. C/C=C(\[C@@H](N)F)N1C(=S)[C@H]1C; Ea = 59.3 ± 0.8 kcal/mol   ΔE -36.7 ± 0.8 kcal/mol  (addition)


Start: COCC1(C)CC=CS1
1. C=C(C/C=C\S)COC; Ea = 61.2 ± 0.7 kcal/mol   ΔE 22.2 ± 0.6 kcal/mol
2. CO/C=C(/C)C/C=C\S; Ea = 61.9 ± 0.7 kcal/mol   ΔE 18.1 ± 0.6 kcal/mol
3. CO/C=C(\C)CCC=S; Ea = 65.6 ± 2.1 kcal/mol   ΔE 18.0 ± 0.6 kcal/mol
4. C=C(CCC=S)COC; Ea = 69.4 ± 0.6 kcal/mol   ΔE 21.3 ± 0.6 kcal/mol
5. COCC(C)/C=C\C=S; Ea = 72.6 ± 0.7 kcal/mol   ΔE 17.3 ± 0.6 kcal/mol
6. COC/C(C)=C/CC=S; Ea = 78.2 ± 0.7 kcal/mol   ΔE 21.1 ± 0.7 kcal/mol
7. COC[C@]12C[C@H](CS1)C2; Ea = 83.5 ± 2.1 kcal/mol   ΔE 12.5 ± 0.6 kcal/mol


Start: C=C=NC1(Cl)CNO1
1. C=C(Cl)/N=C1\CNO1; Ea = 30.7 ± 0.6 kcal/mol   ΔE -18.0 ± 0.6 kcal/mol  ([1,3] shift of a group)
2. CC#N.ClC1=CNO1; Ea = 42.7 ± 0.6 kcal/mol   ΔE -0.4 ± 0.6 kcal/mol
3. C=C1N=C(Cl)CNO1; Ea = 43.1 ± 0.6 kcal/mol   ΔE -32.3 ± 0.6 kcal/mol  ([1,3] shift of a group)
4. C=C=NC(=O)Cl.C=N; Ea = 43.1 ± 2.1 kcal/mol   ΔE -35.7 ± 0.6 kcal/mol  (retro-[2+2] cycloaddition)
5. C#C/N=C(/Cl)CNO; Ea = 61.3 ± 0.6 kcal/mol   ΔE 2.3 ± 0.6 kcal/mol


Start: ClC12CN1C2.O=c1sssc1=O
1. O=C1SSSC1(O)N1C=C(Cl)C1; Ea = 28.3 ± 0.8 kcal/mol   ΔE -30.1 ± 0.8 kcal/mol
2. C=NCC1(Cl)SSSC(=O)C1=O; Ea = 37.2 ± 0.8 kcal/mol   ΔE -46.9 ± 0.8 kcal/mol
3. O=C1CN2CC2(Cl)SSSC1=O; Ea = 69.0 ± 0.8 kcal/mol   ΔE -31.6 ± 0.9 kcal/mol


Start: COC1SNCN=C1C
1. COC(=S)/C(C)=N\CN; Ea = 60.5 ± 0.6 kcal/mol   ΔE -4.4 ± 0.6 kcal/mol
2. CC1=CSNC=N1.CO; Ea = 72.4 ± 0.6 kcal/mol   ΔE 14.0 ± 0.6 kcal/mol  (loss of methanol)
3. COC(S)/C(C)=N\C=N; Ea = 73.0 ± 2.1 kcal/mol   ΔE 3.5 ± 0.6 kcal/mol


Start: FNC1C=N1
1. C#N.C#N.F; Ea = 31.9 ± 0.5 kcal/mol   ΔE -64.7 ± 0.3 kcal/mol
2. N=C/C=N/F; Ea = 36.6 ± 2.0 kcal/mol   ΔE -34.8 ± 0.3 kcal/mol
3. [C-]#[N+]CNF; Ea = 43.3 ± 0.3 kcal/mol   ΔE -18.2 ± 0.3 kcal/mol
4. [CH]/N=C\NF; Ea = 49.8 ± 0.4 kcal/mol   ΔE 12.8 ± 0.4 kcal/mol  (ring opening)
5. [CH]/N=C/NF; Ea = 49.8 ± 0.4 kcal/mol   ΔE 12.8 ± 0.4 kcal/mol  (ring opening)
6. F.N=C1C=N1; Ea = 63.4 ± 0.5 kcal/mol   ΔE -31.5 ± 0.3 kcal/mol  (loss of hydrogen fluoride)


Start: C=C=CN(CC)C(C)C=S
1. C=C(/C=N\CC)S/C=C/C; Ea = 33.4 ± 0.7 kcal/mol   ΔE -19.2 ± 0.7 kcal/mol  ([3,3] sigmatropic shift)


Start: CSC(=O)SCO
1. C=O.CSC(O)=S; Ea = 25.8 ± 0.5 kcal/mol   ΔE 27.1 ± 0.5 kcal/mol  (loss of formaldehyde)
2. C=O.CSC(=O)S; Ea = 51.7 ± 0.5 kcal/mol   ΔE 22.1 ± 0.5 kcal/mol  (loss of formaldehyde)
3. CSC(=S)OCO; Ea = 51.8 ± 0.5 kcal/mol   ΔE 13.4 ± 0.5 kcal/mol  ([1,3] shift of a group)
4. CSC1(O)OCS1; Ea = 59.6 ± 0.5 kcal/mol   ΔE 26.1 ± 0.5 kcal/mol
5. C=S.CSC(=O)O; Ea = 62.0 ± 0.5 kcal/mol   ΔE 16.9 ± 0.5 kcal/mol
6. COC(=S)SCO; Ea = 64.6 ± 0.5 kcal/mol   ΔE 18.0 ± 0.5 kcal/mol  ([1,3] shift of a group)


Start: CC(C)[C@@H](C)C[C@H]1CCN1
1. C=C.CC(C)C(C)CC=N; Ea = 56.3 ± 2.1 kcal/mol   ΔE 10.8 ± 0.7 kcal/mol  (retro-[2+2] cycloaddition)
2. C=CCC(C)C(C)C.C=N; Ea = 60.2 ± 2.1 kcal/mol   ΔE 13.9 ± 0.7 kcal/mol  (retro-[2+2] cycloaddition)
3. C[C@H]1CC(CCN)C[C@@H]1C; Ea = 97.2 ± 2.1 kcal/mol   ΔE -25.6 ± 0.7 kcal/mol
4. C=CCC1CCN1.CCC; Ea = 114.3 ± 0.7 kcal/mol   ΔE 22.4 ± 0.7 kcal/mol


Start: C=CC/N=C\C.O=C(O)/C=C/S
1. C/C=N\C[C@@H](C)[C@H](C=S)C(=O)O; Ea = 21.6 ± 0.8 kcal/mol   ΔE -23.6 ± 0.8 kcal/mol  (addition)
2. C/C=N\C[C@@H](C)[C@@H](C=S)C(=O)O; Ea = 22.0 ± 0.8 kcal/mol   ΔE -23.4 ± 0.8 kcal/mol  (addition)